Addition: 15 computed examples (gas phase, no zero-point energy; relative to separate molecules; closed-shell steps only)

barrier, reaction energy in kcal/mol
- NCOC(N)=O.O=C1SN2C(=O)CN12 → N=C(OCN)OC1(O)CN2C(=O)SN21: 24.8 ± 1.0, 14.3 ± 1.0
- N=C(Br)OCO.O=C=C=C(O)Br → O=C(/C=C(/O)Br)/N=C(/Br)OCO: 33.6 ± 0.8, -29.2 ± 0.8
- C/C(F)=C\Br.CC(=C=N)CBr → C[C@H](F)[C@H](Br)[C@@](C)(C#N)CBr: 26.4 ± 0.8, -45.6 ± 0.8
- NC#CC(O)O.OC1=CCOP1 → NC#C[C@H](O)O[C@@]1(O)CCOP1: 46.1 ± 0.9, -19.6 ± 0.8
- C=C(Cl)C(=S)S.OC1=CCOP1 → C[C@](Cl)(C(=S)S)[C@H]1COPC1=O: 26.3 ± 0.9, -34.3 ± 0.8
- C1N[C@H]2C[C@@H]1N2.O=NC(=S)SS → O/N=C(/SS)S[C@@]12CN[C@@H](C1)N2: 34.1 ± 2.2, -38.5 ± 0.9
- N[C@H]1N[C@H]1Br.O=C(C1=NC1)C1=NS(=O)OO1 → O=C(C1=NC1)C1(NC2NC2Br)NS(=O)OO1: 33.0 ± 1.2, -14.8 ± 1.1
- C#CCB(C)O.N#CCCCl → C=C(CB(C)O)N=C=CCCl: 40.7 ± 0.8, -7.3 ± 0.8
- CC1=C(Cl)ON1.O=CCC1CC1 → C=C1NOC1(Cl)OCCC1CC1: 44.4 ± 0.8, -15.0 ± 0.8
- CC#CC(C)=O.CNC(=O)CF → CC(O)=C=C(C)CNC(=O)CF: 68.3 ± 0.8, -14.9 ± 0.8
- CB(N)C(=N)O.CC1(CO)OP1 → CB(N)[C@H](O)NP1O[C@]1(C)CO: 30.3 ± 0.9, -20.8 ± 0.8
- CC1NN=C1P.O=C=NC(F)Br → C[C@H]1NN=C1PN(C=O)[C@H](F)Br: 49.1 ± 0.8, -20.9 ± 0.8
- CN(N)CC=O.ONCC=C=S → CN(N)CC(O)SC#CCNO: 31.2 ± 0.8, -4.2 ± 0.8
- C/C(F)=C\Br.CC(=C=N)CBr → C=C(F)[C@H](Br)[C@@](C)(C=N)CBr: 45.4 ± 0.8, -28.6 ± 0.8
- CC1(Cl)CN=N1.F/N=C(\Cl)SCl → C[C@]1(Cl)C=NN1[C@](Cl)(NF)SCl: 50.2 ± 0.8, -10.1 ± 0.8